Loss of water, calculated (gas phase, electronic energies; products apart; closed-shell steps only; ±3 kJ/mol)

reaction energy, barrier in kJ/mol
- OC(=S)C1=C(O)OC=CO1 → O.O=C1OC=COC1=C=S: 99, 126
- CPC/C(N)=N/CO → C=NC(=N)CPC.O: 78, 146
- CC[Si@@]12C[C@@H]1CN[C@@H]2O → CC[Si@]12C=NC[C@H]1C2.O: 21, 187
- N/N=C(\CO)CP → C=C(CP)N=N.O: 63, 197
- OC(O)CCC(F)OCF → O.O=CCCC(F)OCF: 45, 198
- CN(CO)C[SiH3] → C=[N+](C)C[SiH2-].O: 224, 233
- CC(C(N)=C=O)N(C)O → C=NC(C)C(N)=C=O.O: -89, 250
- CCSC(C)(O)OC → C=C(OC)SCC.O: 69, 259
- C[C@@H](S)[C@H](NO)N(C)O → C=N[C@@H](NO)[C@@H](C)S.O: -89, 261
- C[C@@H](S)[C@H](NO)N(C)O → CC(S)C(=N)N(C)O.O: -137, 266
- C=NN[C@@](C)(O)[C@H](C)C[SiH2]F → C=NNC(=C)C(C)C[SiH2]F.O: 83, 267
- C[C@@H](S)[C@H](NO)N(C)O → C/N=C(\NO)C(C)S.O: -114, 267
- OP1CCP2CNCC12F → FC12CNCP1CC=P2.O: 138, 270
- CCC(C)(C)/N=C/N(O)[SiH3] → CCC(C)(C)N=C=N[SiH3].O: -145, 295
- C[C@@H](N)[C@H]1C[C@@H](O)O[C@H]1Cl → C[C@@H](N)[C@H]1C=CO[C@H]1Cl.O: 88, 315
- CCC[C@@H](C)[C@@](C)(O)F → CCC/C(C)=C(\C)F.O: 87, 332
- CCC(C)(C)C(=O)C(=O)O → CC1(C)CCC(=O)C1=O.O: 61, 345
- OC1COC1(F)F → FC1(F)C=CO1.O: 106, 352
- C=C(O)C(CC)OC(=O)CC → C=C=C(CC)OC(=O)CC.O: 136, 379